Substituent effects on [R]CN=C=O with hydroxylamine (addition), computed (electronic energies, gas phase; relative to separate molecules; lowest routes found; ±3 kJ/mol)

R = 2-thienyl: NO.O=C=NCc1cccs1 → NOC(=O)NCc1cccs1

barrier, kJ/mol
NO.O=C=NCOC(F)(F)F → NOC(=O)NCOC(F)(F)F: 126
NO.O=C=NCC(F)(F)F → NOC(=O)NCC(F)(F)F: 127
NO.O=C=NCS → NOC(=O)NCS: 132
C#CCN=C=O.NO → C#CCNC(=O)ON: 132
CN=C=O.NO → CNC(=O)ON: 133
NO.O=C=NCc1cccs1 → NOC(=O)NCc1cccs1: 135
NO.O=C=NCCF → NOC(=O)NCCF: 135
C=C(C)CN=C=O.NO → C=C(C)CNC(=O)ON: 138
CN(C)CN=C=O.NO → CN(C)CNC(=O)ON: 138
NO.O=C=NCc1ccco1 → NOC(=O)NCc1ccco1: 138